Isomers, calculated energies in kJ/mol (electronic energies, gas phase; best shapes found; from a machine-learned potential, ±3 kJ/mol)

N#CC1CCC1(F)F  0
N#C/C(F)=C\CCF  40
N#CC(F)(F)C1CC1  50
[C-]#[N+]CCC=C(F)F  108
N=C1[C@@H]2C[C@@H]2C1(F)F  119
FC1(F)[C]N[C@@H]2C[C@@H]21  193
FC1=NC1(F)C1CC1  207

N=C1COC(Br)C1  0
CC(Br)OCC#N  5
N#CCOCCBr  31

CB1NCC(N)/C1=C(\C)Br  0
CB(N)NCC=C=C(C)Br  17
CB1NC[C@@H]2N[C@]12[C@@H](C)Br  39
CB(/C=C(/C)Br)NCC=N  55
C=C(Br)C1=[B-](C)NCC1[NH3+]  174
C/C(Br)=C1/[B-]2(C)[NH2+]CC12N  245

C=CCC1(O)CC=C([Si](C)(C)C)O1  0
C=CCC(=O)CCC(=O)[Si](C)(C)C  6
C=C/C=C1\CCC(O)([Si](C)(C)C)O1  8
C=CCC1=CCC(O)([Si](C)(C)C)O1  30